Computed activation energies (electronic energies, gas phase; relative to separate molecules; closed-shell steps only)

From O=C1NC(F)(NS)O1

| product | barrier (kcal/mol) | kind |
|---|---|---|
| N=C(F)NS.O=C=O | 23.9 ± 0.6 | retro-[2+2] cycloaddition |
| N=C=O.O=C(F)NS | 29.0 ± 0.6 | retro-[2+2] cycloaddition |
| F.O=C=NC(=O)NS | 46.0 ± 0.6 | loss of hydrogen fluoride |

From C=N[C@](C)(O)[C@H]1CO1

| product | barrier (kcal/mol) | kind |
|---|---|---|
| C=NC(C)(O)CC=O | 60.7 ± 2.1 |  |
| C=NC(C)(O)C(C)=O | 62.0 ± 2.1 |  |

From CC#CC(N)Br.CNOC=O

| product | barrier (kcal/mol) | kind |
|---|---|---|
| CNOC(O)C(C)=C=C(N)Br | 40.3 ± 0.8 | addition |